Calculated relative energies of isomers, kcal/mol (gas phase, electronic energies; best shapes found; ±0.6 kcal/mol)

Cn1cc(Br)sc1=N  0.0
CN/C=C(/Br)SC#N  17.4
CN(C#N)CC(=S)Br  19.6
CN(C#N)/C=C(\S)Br  24.5